Retro-[4+2] cycloaddition: 6 computed examples (electronic energies, gas phase; products apart; closed-shell steps only; machine-learned potential, ±0.6 kcal/mol)

reaction energy, barrier in kcal/mol
C[C@H]1OC=CC[C@H]1N>>C/C=C\N.C=CC=O  +27.3  54.5
FC1=C(Cl)C(Cl)OCC1>>C=C(F)/C(Cl)=C/Cl.C=O  +34.0  58.2
C=CC1=NCOCC1>>C=CC(=C)N=C.C=O  +37.4  54.1
CN1C[C@H]2C=C(F)[C@H]21>>C=NC.FC1=CC=C1  +50.6  63.6
CC1=C(P(C)C)NCOC1>>C=C(C)C(=N)P(C)C.C=O  +26.6  44.5
O=C=C1N=CNC2=C1CN2>>C#N.N=C1NCC1=C=C=O  +16.4  51.0